Substituent effects on [R]C=CN(C)C with chloride (substitution at carbon), computed (electronic energies, gas phase; relative to the pair in contact; products in contact; closed-shell steps only; lowest routes found; machine-learned potential)

R = methoxy: CO/C=C/N(C)C.[Cl-] → CCl.C[N-]/C=C/OC

R,barrier / kcal/mol,reaction energy / kcal/mol
4-cyanophenyl,43.3 ± 1.0,29.6 ± 1.0
formyl,43.6 ± 0.6,32.0 ± 0.6
hydroxymethyl,43.9 ± 0.6,35.4 ± 0.6
phenoxy,43.9 ± 0.9,36.9 ± 0.9
2-furyl,45.5 ± 0.8,36.3 ± 0.8
methylsulfinyl,47.1 ± 0.7,35.2 ± 0.6
4-fluorophenyl,48.6 ± 0.9,37.9 ± 0.9
H,50.8 ± 0.4,45.4 ± 0.4
methoxy,55.0 ± 0.6,50.2 ± 0.6